Computed reactions, easiest found (electronic energies, gas phase; reactants and products apart; closed-shell steps only)

{"reactant": "C=C1OCCON1CN", "reactions_kcal_mol": [{"product": "C=N.CC1=NOCCO1", "reaction_energy": 4.1, "barrier": 38.5, "error": 0.6}, {"product": "C/C(=N/CN)OCC=O", "reaction_energy": -39.0, "barrier": 38.8, "error": 0.7}, {"product": "NC/N=C1\\COCCO1", "reaction_energy": -35.1, "barrier": 44.4, "error": 2.1, "type": "[1,3] shift of a group"}, {"product": "C/C(=N\\CN)OCC=O", "reaction_energy": -43.3, "barrier": 47.0, "error": 0.7}, {"product": "C=C(/N=C/N)OCCO", "reaction_energy": -40.6, "barrier": 58.6, "error": 0.6}, {"product": "C=C1NOCCO1.C=N", "reaction_energy": 23.5, "barrier": 65.0, "error": 0.7}]}
{"reactant": "CC(=N)SP.N=CC(Br)CO", "reactions_kcal_mol": [{"product": "CC(=N)SP[C@H](N)[C@H](Br)CO", "reaction_energy": -25.2, "barrier": 31.8, "error": 0.8, "type": "addition"}, {"product": "CC(N)(N/C=C(/Br)CO)SP", "reaction_energy": -10.2, "barrier": 38.4, "error": 0.8, "type": "addition"}, {"product": "C[C@](N)(/N=C\\[C@@H](Br)CO)SP", "reaction_energy": -9.3, "barrier": 43.2, "error": 0.8, "type": "addition"}, {"product": "C[C@](N)(/N=C\\[C@H](Br)CO)SP", "reaction_energy": -8.6, "barrier": 48.5, "error": 0.8, "type": "addition"}, {"product": "CC(=N)SPNCC(Br)CO", "reaction_energy": -30.2, "barrier": 58.3, "error": 0.8, "type": "addition"}]}
{"reactant": "CC(=C=O)/C(C)=C/C(=N)N", "reactions_kcal_mol": [{"product": "C=C(C=C(N)N)C(C)=C=O", "reaction_energy": 6.9, "barrier": 32.9, "error": 0.7, "type": "[1,5] hydrogen shift"}, {"product": "CC(=C=O)/C(C)=C/C#N.N", "reaction_energy": 6.1, "barrier": 67.8, "error": 0.7, "type": "loss of ammonia"}]}
{"reactant": "C1=NC2PN2C1.C=CC/C=C\\Cl", "reactions_kcal_mol": [{"product": "C=CC[C@H](CCl)P1[C@H]2N=CCN21", "reaction_energy": -30.2, "barrier": 35.5, "error": 0.8, "type": "addition"}, {"product": "Cl/C=C\\C=C\\CN1CCN2PC12", "reaction_energy": -17.5, "barrier": 38.9, "error": 0.8, "type": "addition"}, {"product": "C=C/C=C/[C@H](Cl)N1CCN2P[C@@H]21", "reaction_energy": -19.3, "barrier": 40.6, "error": 0.9, "type": "addition"}, {"product": "Cl/C=C\\CCCC1CN2PC2=N1", "reaction_energy": -4.5, "barrier": 48.6, "error": 0.8, "type": "addition"}]}
{"reactant": "CC(C)[C@H](C)[C@@H](C)Cl", "reactions_kcal_mol": [{"product": "C/C=C(\\C)C(C)C.Cl", "reaction_energy": 17.8, "barrier": 52.6, "error": 0.6, "type": "loss of hydrogen chloride"}, {"product": "C=CC(C)C(C)C.Cl", "reaction_energy": 20.3, "barrier": 54.0, "error": 0.6, "type": "loss of hydrogen chloride"}, {"product": "C.C=C[C@H](C)[C@@H](C)Cl", "reaction_energy": 20.1, "barrier": 93.9, "error": 2.1, "type": "loss of methane"}]}
{"reactant": "N[C@]12C[C@H]1CS2", "reactions_kcal_mol": [{"product": "C=CCC(N)=S", "reaction_energy": -24.6, "barrier": 27.0, "error": 0.4}, {"product": "NC1=CC1CS", "reaction_energy": 21.3, "barrier": 45.5, "error": 0.5}, {"product": "N=C1CC1CS", "reaction_energy": 9.5, "barrier": 46.3, "error": 0.5}, {"product": "CC1CSC1=N", "reaction_energy": -22.0, "barrier": 49.2, "error": 2.0}, {"product": "N=C1CCCS1", "reaction_energy": -34.8, "barrier": 68.0, "error": 2.0}]}
{"reactant": "C=C(F)C=N.CC1(N)N=N1", "reactions_kcal_mol": [{"product": "CC(F)(C=N)NC1(C)N=N1", "reaction_energy": -23.3, "barrier": 57.9, "error": 0.7, "type": "addition"}]}
{"reactant": "C/C(O)=C(\\F)C(C)(C)C#CF", "reactions_kcal_mol": [{"product": "CC(=O)C1(F)/C(=C/F)C1(C)C", "reaction_energy": -24.1, "barrier": 36.4, "error": 0.8}, {"product": "CC(=O)C1(F)C(F)=CC1(C)C", "reaction_energy": -37.8, "barrier": 53.4, "error": 0.8}]}
{"reactant": "C=C=C(O)NC#CCC", "reactions_kcal_mol": [{"product": "C=CC(=O)NC#CCC", "reaction_energy": -40.9, "barrier": 29.9, "error": 0.6, "type": "[1,3] hydrogen shift"}, {"product": "C=C=C=O.CCC=C=N", "reaction_energy": 1.8, "barrier": 37.2, "error": 0.6}]}
{"reactant": "C[C@H](CO)[C@]1(Br)CCNOC1", "reactions_kcal_mol": [{"product": "C[C@H](CO)[C@@](Br)(C=O)CCN", "reaction_energy": -29.3, "barrier": 58.8, "error": 2.2}, {"product": "C[C@H](CO)[C@@](Br)(CO)CC=N", "reaction_energy": -26.2, "barrier": 64.3, "error": 2.1}, {"product": "C=C(C)C1(Br)CCNOC1.O", "reaction_energy": 8.7, "barrier": 68.9, "error": 0.8, "type": "loss of water"}, {"product": "C=O.CCC1(Br)CCNOC1", "reaction_energy": 16.4, "barrier": 94.3, "error": 0.8, "type": "loss of formaldehyde"}]}
{"reactant": "CCCC(N)(C=O)CN", "reactions_kcal_mol": [{"product": "CCC[C@]1(N)CN[C@H]1O", "reaction_energy": 11.8, "barrier": 49.5, "error": 0.7}, {"product": "CCCC(=N)CN.[C-]#[O+].[H][H]", "reaction_energy": 32.1, "barrier": 75.9, "error": 0.7}]}
{"reactant": "C[C@H](BN)NO[C@H](C)O", "reactions_kcal_mol": [{"product": "CCONC(C)B(N)O", "reaction_energy": -35.6, "barrier": 50.1, "error": 0.7}, {"product": "CC(BN)NO.CC=O", "reaction_energy": 18.2, "barrier": 52.4, "error": 0.6, "type": "loss of acetaldehyde"}]}